Isomers, calculated energies in kcal/mol (electronic energies, gas phase; best shapes found)

| isomer | energy |
|---|---|
| CCC(=N)C(C)(C=O)CC | 0.0 |
| C/C=C(\N)C(C)(C=O)CC | 0.7 ± 0.7 |
| CC[C@]1(C)C(=N)[C@H](C)[C@@H]1O | 10.6 ± 0.7 |
| C/C=C1\N[C@H](O)[C@]1(C)CC | 10.9 ± 0.7 |

---

| isomer | energy |
|---|---|
| C=C(Cl)C(=O)NCC | 0.0 |
| C=C(Cl)C(=N)OCC | 16.4 ± 0.6 |
| CCOC1=NC1(C)Cl | 41.4 ± 0.6 |
| CCOC1=C(Cl)CN1 | 44.3 ± 0.6 |

---

| isomer | energy |
|---|---|
| CC(=O)COC(=N)COC(C)=O | 0.0 |
| CC(=O)OCC(=N)OCCC=O | 3.4 ± 0.8 |
| CC(=O)OCC(=N)OCC1CO1 | 26.6 ± 0.8 |
| CC(=O)/N=C(\CO)OCC1CO1 | 33.4 ± 0.8 |
| C=C1OC[C@](N)(OC[C@H]2CO2)O1 | 47.0 ± 0.8 |
| C[C@]1(O)NC(OC[C@H]2CO2)=CO1 | 50.6 ± 0.8 |

---

| isomer | energy |
|---|---|
| CC(C)O/C(=N\S)ON | 0.0 |
| CC(C)OS/N=C\ON | 11.3 ± 2.1 |
| CC(C)OC(N=S)ON | 28.2 ± 2.1 |